Calculated reaction path (gas phase, no zero-point energy; ±0.6 kcal/mol)

CNC(=O)[C@@H]1C[C@H]1N → C[NH+]1C([O-])=CCC1N ([1,3] shift of a group)

Start (Å)
C 1.007 2.188 -1.766
N 0.772 1.064 -0.884
C -0.310 1.066 -0.058
O -1.140 1.961 -0.095
C -0.483 -0.105 0.842
C 0.607 -1.105 1.171
C -0.501 -1.517 0.272
N -1.436 -2.512 0.707
H 1.771 1.915 -2.489
H 0.087 2.432 -2.287
H 1.328 3.074 -1.217
H 1.527 0.434 -0.694
H -1.209 0.089 1.618
H 1.596 -0.973 0.757
H 0.603 -1.495 2.178
H -0.260 -1.585 -0.780
H -2.358 -2.319 0.337
H -1.511 -2.518 1.714

Saddle point (Å), 48.7 kcal/mol above the start
C 0.417 1.913 -1.719
N 0.565 0.865 -0.718
C -0.214 1.063 0.484
O -1.054 1.968 0.493
C 0.053 0.144 1.518
C 0.698 -1.173 1.174
C -0.071 -1.684 0.016
N -1.359 -1.889 0.057
H 1.038 1.666 -2.579
H -0.621 1.962 -2.036
H 0.690 2.901 -1.346
H 1.538 0.728 -0.479
H -0.582 0.185 2.392
H 1.756 -1.144 0.903
H 0.591 -1.864 2.011
H 0.391 -1.866 -0.947
H -1.879 -2.113 -0.773
H -1.869 -1.568 0.869

Product (Å), 13.8 kcal/mol from the start
C -0.236 1.106 -1.670
N 0.440 0.541 -0.504
C -0.132 1.239 0.940
O -0.548 2.372 0.801
C 0.092 0.236 1.822
C 0.711 -1.005 1.246
C 0.352 -0.940 -0.239
N -0.944 -1.489 -0.464
H 0.254 0.802 -2.593
H -1.272 0.784 -1.670
H -0.220 2.186 -1.557
H 1.421 0.805 -0.525
H -0.124 0.364 2.869
H 1.800 -1.046 1.366
H 0.306 -1.926 1.661
H 1.070 -1.447 -0.885
H -1.253 -1.426 -1.422
H -1.628 -1.063 0.149

Bond lengths, start to saddle to product (Å; atoms in order): C5–C7 1.52, 2.37, 2.39; N2–C7 3.10, 2.73, 1.51